Retro-[2+1] cycloaddition, calculated reaction energy (gas phase, electronic energies; products apart; ±0.6 kcal/mol)

reaction energy in kcal/mol
N=C1NC1(N)Br → N=C(N)Br.[C-]#[NH+]: -10
C[C@@H]1O[C@H]2C(=O)[C@@H]12 → CC1C=CO1.[C-]#[O+]: -21
O=C1C/C1=N/C1CC1 → C=C=NC1CC1.[C-]#[O+]: -25
CC#C[C@@](C)(OC)[C@H]1SC1=O → CC#CC(C)(C=S)OC.[C-]#[O+]: 5
CC[C@@H]1ON[C@H]2C(=O)[C@@]12Cl → CCC1ONC=C1Cl.[C-]#[O+]: -23